[2+2] cycloaddition, calculated (gas phase, no zero-point energy; relative to separate molecules; closed-shell steps only)

(reaction energy; kcal/mol)
C=C1OC(F)O1.NC([SiH3])=C=S → N[C@@]1([SiH3])C(=S)C[C@]12O[C@@H](F)O2: -28.7 ± 0.8
C=C([SiH3])C#N.SC=C=CCl → N#C[C@@]1([SiH3])C/C(=C\Cl)[C@H]1S: -34.8 ± 0.7
C=CC(=O)OC.C=P(C)(C)C → COC(=O)C1CP(C)(C)(C)C1: -11.0 ± 0.8
C1=C[C@H]2CO[C@@H]12.NCC=S → NC[C@@H]1S[C@H]2[C@@H]3OC[C@@H]3[C@H]21: -36.3 ± 0.7
C=C/C=C/C(=O)OC.C=CN(C)C → COC(=O)/C=C/[C@@H]1CC[C@@H]1N(C)C: -15.0 ± 0.9
C=COC.COC(=O)/C=C/O → COC(=O)[C@H]1[C@@H](OC)C[C@@H]1O: -13.9 ± 0.4
C#N.COC(=O)/C=C\N → COC(=O)[C@@H]1C=N[C@@H]1N: +10.0 ± 0.6
C#N.C=CC(=O)OC → COC(=O)C1C=NC1: +2.8 ± 0.6
C#N.C=CC(=O)OC → COC(=O)C1CC=N1: +2.5 ± 0.6
C#N.COC(=O)/C=C/C(F)(F)F → COC(=O)[C@@H]1C=N[C@H]1C(F)(F)F: +0.9 ± 0.8